Computed reactant, transition state and product (gas phase, no zero-point energy; from a machine-learned potential, ±0.02 eV)

N#CC1(O)COPS1 → N#CC(=O)COPS

Reactant (Å):
N -1.9 2.3 -0.3
C -1.4 1.3 -0.0
C -0.7 0.1 0.3
O -1.2 -0.3 1.6
C 0.8 0.4 0.3
O 1.5 -0.9 0.2
P 1.0 -1.7 -1.2
S -1.0 -1.2 -1.0
H -0.9 -1.2 1.7
H 1.1 1.0 -0.5
H 1.1 0.8 1.3
H 1.3 -0.6 -2.1

Transition state (Å), 1.91 eV above it:
N -2.0 2.5 0.0
C -1.4 1.5 0.3
C -0.6 0.3 0.6
O -1.0 -0.5 1.5
C 0.9 0.5 0.3
O 1.5 -0.8 0.2
P 1.0 -1.8 -1.0
S -1.1 -1.4 -0.9
H -1.1 -1.4 0.7
H 1.0 1.0 -0.6
H 1.3 1.0 1.1
H 1.2 -0.9 -2.1

Product (Å), at +0.30 eV:
N -1.6 3.1 0.8
C -1.2 2.0 0.9
C -0.5 0.7 1.0
O -1.0 -0.2 1.7
C 0.7 0.6 0.2
O 1.3 -0.7 0.3
P 1.0 -1.9 -0.8
S -1.0 -1.8 -1.3
H -1.4 -2.6 -0.3
H 0.5 0.8 -0.9
H 1.4 1.3 0.5
H 1.4 -1.2 -2.0

Bond lengths, start to saddle to product (Å; atoms in order): C3–S8 1.85, 2.37, 3.44; O4–H9 0.96, 1.28, 3.26; S8–H9 2.66, 1.61, 1.34